Isomers, calculated energies in kcal/mol (gas phase, no zero-point energy; best shapes found)

C[C@@]1(N)OC(=O)ON[C@@H]1N  0.0
CC(=N)C(N)NOC(=O)O  4.5 ± 0.7
C=C(N)C(N)NOC(=O)O  7.6 ± 0.7
C[C@@]1([C@@H](N)NO)NC(=O)O1  10.9 ± 0.7
C[C@]12N[C@](O)(ON[C@@H]1N)O2  27.8 ± 0.7

---

Cc1cnc(C)[nH]1  0.0
C=C=N/C=C(/C)N  44.1 ± 0.5
CC(=N)C1N=C1C  50.5 ± 0.5
C=C(N)C1N=C1C  53.2 ± 0.5
CC1=N[C@@]2(C)N[C@@H]12  68.8 ± 0.5
C=C1[C@@H]2N1[C@]2(C)N  75.3 ± 0.5

---

C[CH+]/C=C/C(C)(C)C  0.0
CC(C)(C)[CH+]C1CC1  9.5 ± 0.3
C[C+](C)C(C)C1CC1  13.0 ± 0.3
[CH2+][C@@H]1C[C@H]1C(C)(C)C  13.4 ± 0.3
C[C+](C)CCC1CC1  16.9 ± 0.3

---

F[C@@H]1CC[C@]2(CS2)C1  0.0
FC1CC=C(CS)C1  0.7 ± 0.6
F[C@@H]1CC[C@@]2(CS2)C1  1.1 ± 0.6

---

CC(=S)CCCF  0.0
CC1(CCF)CS1  0.3 ± 0.5
C/C(=C/S)CCF  3.2 ± 0.5
C/C(=C\S)CCF  3.8 ± 0.5
C/C(=C/CF)CS  5.6 ± 0.5
C/C(=C\CF)CS  5.6 ± 0.5
C=C(CS)CCF  5.7 ± 0.5

---

C=C(C)N(C=O)C(C)S  0.0
C=C(C)NC(C)SC=O  5.9 ± 0.6
C=C(C)N1[C@H](C)S[C@@H]1O  12.6 ± 0.6